Hydrogen shift, calculated reaction energy and barrier (gas phase, no zero-point energy; closed-shell steps only; from a machine-learned potential, ±0.6 kcal/mol)

(reaction energy, barrier; kcal/mol)
CC1CN(C)C2(OC=CO2)[SiH2]1 → CC1C[NH+](C)C2(OC=CO2)[SiH-]1: +39, 61
C=C1CC=C(C)CN1 → C=C1[CH-]C=C(C)C[NH2+]1: +45, 72
NC1=C[C@H]2COC[C@@H]1N2 → NC1=C[C@H]2[CH-]OC[C@@H]1[NH2+]2: +69, 73
CNC1(C)NCCNO1 → CNC1(C)N[CH-]C[NH2+]O1: +66, 74
C=C(C)C1(C)CCNC1 → C=C(C)C1(C)[CH-]C[NH2+]C1: +70, 75
C=C1CC[C@H](O)[C@H](C)S1 → C=C1[CH-]CC(O)C(C)[SH+]1: +73, 84